Computed reactions, easiest found (electronic energies, gas phase; products apart; ±0.6 kcal/mol)

reactant: NC(O)([SiH3])CC(=O)O
product: C=C(O)O.NC(=O)[SiH3]
barrier: 32.5 kcal/mol
reaction energy: 24.2 kcal/mol

reactant: NC(O)([SiH3])CC(=O)O
product: N.O=C(O)CC(=O)[SiH3]
barrier: 37.9 kcal/mol
reaction energy: 10.4 kcal/mol

reactant: NC(O)([SiH3])CC(=O)O
product: N[C@]1(O)C[C@@H](O)O[SiH2]1
barrier: 51.2 kcal/mol
reaction energy: -16.8 kcal/mol

reactant: NC(O)([SiH3])CC(=O)O
product: NC(=O)CC(=O)[SiH3].O
barrier: 56.7 kcal/mol
reaction energy: 8.5 kcal/mol

reactant: NC(O)([SiH3])CC(=O)O
product: N=C([SiH3])CC(=O)O.O
barrier: 61.2 kcal/mol
reaction energy: 10.2 kcal/mol

reactant: NC(O)([SiH3])CC(=O)O
product: NC(O)([SiH3])C=C(O)O
barrier: 74.5 kcal/mol
reaction energy: 18.4 kcal/mol

reactant: NC(O)([SiH3])CC(=O)O
product: CC(N)(O)[SiH3].O=C=O
barrier: 77.2 kcal/mol
reaction energy: -4.9 kcal/mol